Isomers, calculated energies in kJ/mol (gas phase, no zero-point energy; best shapes found; ±2 kJ/mol)

C=N/C=C(\S)CS  0
S=C(CS)C1CN1  30
S/C=C(\S)C1CN1  46
S[C@@]1([C@@H]2CN2)CS1  51
C=[NH+]/C=C(/[S-])CS  53
SC/C(S)=C1/CN1  90

C/C(=C/[SiH3])CN  0
C=C(C)C(N)[SiH3]  14
C[C@@]1([SiH3])C[C@H]1N  33
CC1(C)NC1[SiH3]  44
C=C(C)C([NH3+])[SiH2-]  195